Calculated barriers (gas phase, electronic energies; relative to separate molecules; from a machine-learned potential)

Start: N#CC#CC#COCCCl

| product | barrier (eV) |
|---|---|
| C=CCl.N#CC#CC=C=O | 1.51 ± 0.03 |
| C=CCl.N#CC#CC#CO | 2.63 ± 0.03 |
| C=COC#CC#CC#N.Cl | 3.01 ± 0.03 |

Start: CC[C@H](OC)[C@@]1(CF)NO1

| product | barrier (eV) |
|---|---|
| CCC(NC(=O)CF)OC | 1.66 ± 0.09 |
| CCC(OC)/C(=C/F)NO | 3.17 ± 0.03 |

Start: CCS[C@]1(F)NCSC[C@@H]1O

| product | barrier (eV) |
|---|---|
| CCSC1=NCSCC1O.F | 1.66 ± 0.03 |
| CCS.OC1CSCN=C1F | 2.19 ± 0.03 |
| C=N[C@@](F)(SCC)[C@@H](O)CS | 2.33 ± 0.03 |
| CC[SH+]C1=NCSCC1O.[F-] | 2.51 ± 0.03 |
| [CH2-][SH+]CNC(F)(C=O)SCC | 3.71 ± 0.03 |
| CCS/C(F)=N/CSCCO | 4.79 ± 0.03 |

Start: C=C1[C]NO1.C=NC[SiH3]

| product | barrier (eV) |
|---|---|
| C=NC[SiH2]C1NOC1=C | 0.85 ± 0.03 |